Reactions found by calculation (gas phase, no zero-point energy; products apart; machine-learned potential)

CCC(CN)/[CH:2]=C/C=[CH2:1] → CC[C@H](CN)[C@@H:2]1C=C[CH2:1]1 (ring closure (ring of 4)): formed C1–C2; ΔE 0.66 ± 0.03 eV, Ea = 2.06 ± 0.03 eV

C=C/C=C/[CH:1](CC)[CH2:2][NH2:3] → C=C/C=C/[C:1](CC)=[CH2:2].[NH3:3] (loss of ammonia): broken C1–H4, C2–N3; formed N3–H4; ΔE 0.41 ± 0.03 eV, Ea = 2.77 ± 0.03 eV

C=C/[CH:1]=C/[CH:2](CN)[CH2:3][CH3:4] → C=C[CH2:1]/C=[CH:2]\CN.[CH2:3]=[CH2:4] (loss of ethylene): broken C2–C3, C4–H5; formed C1–H5; ΔE 1.46 ± 0.03 eV, Ea = 2.81 ± 0.03 eV

CCC(/[CH:2]=C/C=[CH2:1])[CH2:3]N → CC[C@H]1[C@H:2](/C=C\[CH3:1])[C@@H:3]1N (rearrangement): broken C3–H4; formed C1–H4, C2–C3; ΔE 0.33 ± 0.03 eV, Ea = 3.03 ± 0.03 eV

C=C/[CH:1]=[CH:2]/C(CN)[CH2:3]C → C=C[C@H:1]1[CH2:2][C@@H](CN)[C@@H:3]1C (rearrangement): broken C3–H4; formed C1–C3, C2–H4; ΔE 0.26 ± 0.03 eV, Ea = 3.37 ± 0.09 eV

C=C/C=C/[CH:1](CC)[CH2:2][NH2:3] → C=C/C=C/[CH2:1]CC.[CH2:2]=[NH:3] (fragmentation): broken C1–C2, N3–H4; formed C1–H4; ΔE 1.00 ± 0.03 eV, Ea = 4.78 ± 0.03 eV